Isomers by computed energy, kcal/mol (gas phase, no zero-point energy; best shapes found; machine-learned potential)

isomer,energy
Br[SiH]1OCCO1,0.0
CC(=O)O[SiH2]Br,12.8 ± 0.4
BrC1CO[SiH2]O1,35.7 ± 0.4
O=CCO[SiH2]Br,38.7 ± 0.4
O/C=C/O[SiH2]Br,48.8 ± 0.4
Br[SiH2]OC1CO1,55.1 ± 0.4

isomer,energy
CO/N=C/CN,0.0
C/[N+]([O-])=C/CN,0.9 ± 0.4
CN(O)/C=C/N,5.0 ± 0.4
CN(O)C1CN1,16.2 ± 0.4

isomer,energy
C#CC1(SC)CC(=O)C=C1C,0.0
C#CC1(SC)C(=O)CC=C1C,3.6 ± 0.8
C#C/C(SC)=C(C)\C=C/C=O,22.4 ± 0.8
CSC1=C=CC(C=O)C=C1C,27.6 ± 0.8
C#C[C@@]1(SC)C(C)=C[C@@H]2O[C@@H]21,33.7 ± 0.8

isomer,energy
C[Si](C)(F)C(S)C=O,0.0
C[Si](C)(S)C(F)C=O,32.4 ± 0.6
C[SiH](C)O/C=C(/F)S,43.9 ± 0.6
C[SiH](C)C(F)(S)C=O,59.2 ± 0.6

isomer,energy
COC([O-])/C=C/CF,0.0
COC(C=O)[CH-]CF,13.2 ± 0.6
COC(O)/C=C/[CH-]F,16.9 ± 0.6
COC(O)/[C-]=C/CF,23.4 ± 0.6
CO[C@@H]1[CH-][C@H](CF)O1,41.2 ± 0.6

isomer,energy
CCC1(Cl)CCCSS1,0.0
CCC1(Cl)CCCS1=S,12.8 ± 0.6
CC/C(Cl)=C\CCSS,18.6 ± 0.6
CCC(S)(Cl)CCC=S,25.0 ± 0.6

isomer,energy
C=P(C)(C)O[SiH3],0.0
CP(C)CO[SiH3],7.9 ± 0.4
CP(CO)C[SiH3],29.9 ± 0.4

isomer,energy
CC/C=C\C(=O)O,0.0
CC/C=C(\O)C=O,13.8 ± 0.3
CC/C=C/O[C]O,56.3 ± 0.3
CC[C@@H]1[C@H]2O[C@@]12O,80.0 ± 0.3

isomer,energy
CC[C@@H]1CO[C@@H](C)C1=O,0.0
CC[C@@H]1CO[C@H](C)C1=O,0.5 ± 0.4
C=CC(=O)C(CC)CO,10.6 ± 0.4
C/C=C(/O)C(C=O)CC,10.9 ± 0.4
C=C/C(O)=C(\CC)CO,18.6 ± 0.4
C=C[C@@]1(O)OC[C@H]1CC,26.0 ± 0.4

isomer,energy
O=CC1(F)C=CCS1,0.0
OC1SC=CC=C1F,1.1 ± 0.6
O=C/C(F)=C\CC=S,18.4 ± 0.6